Loss of ethane, calculated (electronic energies, gas phase; products apart; closed-shell steps only; ±0.6 kcal/mol)

(barrier, reaction energy; kcal/mol)
CCC(O)N=C(C)C>>CC.CC(C)=NC=O  87.8  8.5
CCC1(O)CCCC1>>CC.O=C1CCCC1  89.8  8.6
CCC(C)(O)COC#N>>CC.CC(=O)COC#N  93.5  14.9
CC[C@@H](S)[C@@H](C)CON>>CC.CC(C=S)CON  78.5  21.4
C#CCC(S)CC>>C#CCC=S.CC  81.7  24.6
CCSNC(C)CC>>C/C=N\SCC.CC  101.9  14.9
CCC(O)N=C(C)C>>C=C(C)/N=C/O.CC  69.2  14.8